Lowest calculated barriers found (electronic energies, gas phase; reactants and products apart; closed-shell steps only)

Start: CN(S)C1(C)CC1

| product | barrier (kcal/mol) | reaction energy (kcal/mol) | kind |
|---|---|---|---|
| CC/C(C)=[N+](\C)[S-] | 43.4 ± 0.5 | -13.3 ± 0.5 |  |
| C.C[N+]([S-])=C1CC1 | 70.5 ± 0.5 | +31.7 ± 0.5 | loss of methane |
| C[NH+](S)C1(C)[CH-]C1 | 76.3 ± 0.5 | +75.6 ± 0.5 | [1,3] hydrogen shift |
| C=C1CC1.CNS | 78.6 ± 0.5 | +34.4 ± 0.5 |  |

* * *

Start: Br.N=C=NC[SiH3]

| product | barrier (kcal/mol) | reaction energy (kcal/mol) | kind |
|---|---|---|---|
| N/C(Br)=N/C[SiH3] | 2.5 ± 0.4 | -21.6 ± 0.5 | addition |
| N=C(Br)NC[SiH3] | 10.4 ± 0.4 | -20.0 ± 0.5 | addition |
| N=C=NC[SiH2]Br.[H][H] | 33.5 ± 0.4 | -20.0 ± 0.4 |  |

* * *

Start: C=CC(=C)C.N=C=NCCCO

| product | barrier (kcal/mol) | reaction energy (kcal/mol) | kind |
|---|---|---|---|
| C=CC(C)(C)C(=N)/N=C/CCO | 43.5 ± 0.9 | -18.2 ± 0.8 | addition |

* * *

Start: C1=CCC=C1.N=C=NCC(N)=O

| product | barrier (kcal/mol) | reaction energy (kcal/mol) | kind |
|---|---|---|---|
| N#CN(CC(N)=O)C1C=CCC1 | 27.4 ± 0.8 | -19.6 ± 0.8 | addition |

* * *

Start: N=C=NCCC(=O)O.OO

| product | barrier (kcal/mol) | reaction energy (kcal/mol) | kind |
|---|---|---|---|
| N=C(NCCC(=O)O)OO | 35.4 ± 0.7 | -26.6 ± 0.7 | addition |
| N=C=NCCC(O)(O)OO | 41.2 ± 0.7 | -1.9 ± 0.7 | addition |

* * *

Start: C#CC1=CC(=O)NC1=O.C#[N+][O-]

| product | barrier (kcal/mol) | reaction energy (kcal/mol) | kind |
|---|---|---|---|
| C#C[C@]12C=NO[C@H]1C(=O)NC2=O | 11.9 ± 0.8 | -37.0 ± 0.9 | [3+2] cycloaddition |
| O=C1C=C(c2ccno2)C(=O)N1 | 12.0 ± 0.8 | -82.9 ± 0.9 | [3+2] cycloaddition |
| C#CC1=CC(O/C=N\O)=NC1=O | 17.3 ± 0.8 | -4.1 ± 0.8 | addition |

* * *

Start: O=C1C=C(c2ccc(Cl)cc2)C(=O)N1.P

| product | barrier (kcal/mol) | reaction energy (kcal/mol) | kind |
|---|---|---|---|
| O=C1NC(=O)[C@H](c2ccc(Cl)cc2)[C@H]1P | 38.9 ± 1.1 | -20.7 ± 1.1 | addition |
| O=C1C=C(c2ccc(Cl)cc2)C(O)(P)N1 | 48.8 ± 2.3 | 0.0 ± 1.1 | addition |
| O=C1C=C(c2ccc(Cl)cc2)C(OP)N1 | 63.8 ± 1.1 | -4.9 ± 1.1 | addition |

* * *

Start: C=CCC(C)(O)BCN

| product | barrier (kcal/mol) | reaction energy (kcal/mol) | kind |
|---|---|---|---|
| CC1(O)BCNCCC1 | 59.8 ± 0.6 | -9.8 ± 0.6 |  |
| C=C/C=C(\C)BCN.O | 66.6 ± 0.7 | +5.7 ± 0.6 | loss of water |
| C=CCC(=C)BCN.O | 69.0 ± 0.7 | +12.9 ± 0.6 | loss of water |
| C=CC.CC(=O)BCN | 90.7 ± 0.6 | +15.8 ± 0.6 | loss of propene |

* * *

Start: CCO.CN=C=N

| product | barrier (kcal/mol) | reaction energy (kcal/mol) | kind |
|---|---|---|---|
| CCOC(=N)NC | 32.8 ± 0.5 | -26.9 ± 0.5 | addition |
| CCO.CNC#N | 44.7 ± 0.5 | -3.6 ± 0.5 | hydrogen shift, carried by another molecule |
| CCN(C)C(=N)O | 67.0 ± 0.5 | -30.3 ± 0.5 |  |
| CNC(=N)CCO | 74.3 ± 0.5 | -26.8 ± 0.5 | addition |

* * *

Start: C=COC.N=C=NCC(=O)O

| product | barrier (kcal/mol) | reaction energy (kcal/mol) | kind |
|---|---|---|---|
| C=NC(=N)CC(OC)C(=O)O | 59.1 ± 2.2 | -16.6 ± 0.8 |  |
| COCCN=C=NCC(=O)O | 64.7 ± 0.8 | -13.2 ± 0.8 | addition |

* * *

Start: C=CO.N=C=NCC1CO1

| product | barrier (kcal/mol) | reaction energy (kcal/mol) | kind |
|---|---|---|---|
| N/C(CC=O)=N\CC1CO1 | 27.4 ± 0.7 | -31.9 ± 0.7 | addition |
| C[C@H](O)C(=N)/N=C/[C@H]1CO1 | 36.1 ± 0.7 | -24.9 ± 0.7 | addition |
| N=C(CCO)/N=C/C1CO1 | 38.5 ± 0.7 | -21.9 ± 0.7 | addition |
| O=CCN/C=N\CC1CO1 | 64.4 ± 0.7 | -16.8 ± 0.7 | addition |

* * *

Start: C=COC.CS(=O)CN=C=N

| product | barrier (kcal/mol) | reaction energy (kcal/mol) | kind |
|---|---|---|---|
| COC(C)C(=N)/N=C\S(C)=O | 43.4 ± 0.8 | -18.8 ± 0.8 | addition |
| COCCO[S+](C)/C=N\[C-]=N | 71.2 ± 0.8 | +17.4 ± 0.8 | addition |